Calculated relative energies of isomers, kJ/mol (gas phase, no zero-point energy; best shapes found; ±3 kJ/mol)

| isomer | energy |
|---|---|
| C=C(C)CC(C)O[SiH2]O | 0 |
| C=C(C)[C@@H](O)[C@@H](C)O[SiH3] | 196 |
| C[C@@H](O[SiH3])[C@@H]1OC1(C)C | 226 |

| isomer | energy |
|---|---|
| NC1=CC=CCC1 | 0 |
| NC1C=CC=CC1 | 27 |
| C1=CC[C@H]2N[C@H]2C1 | 75 |
| C=C/C=C\C=C/N | 78 |
| C1=C[C@@H]2N[C@@H]2CC1 | 78 |
| N[C@@H]1[C@@H]2C=CC[C@H]12 | 81 |

| isomer | energy |
|---|---|
| CSC1=CCC=C1F | 0 |
| CSC1=C(F)C=CC1 | 0 |
| CSC1=C(F)CC=C1 | 6 |

| isomer | energy |
|---|---|
| C=C1NC(C)(C)C=CO1 | 0 |
| C=C=NC(C)(C)CC=O | 47 |
| C=COC(=C)N=C(C)C | 74 |
| C=C=NC(C)(C)/C=C/O | 82 |

| isomer | energy |
|---|---|
| C[C@@H]1C=C(S)C(=O)[C@@H]1O | 0 |
| CC1=CC(=S)[C@H](O)[C@@H]1O | 26 |
| C[C@@H]1CC(=S)C(=O)[C@@H]1O | 31 |
| CC/C=C(/S)C(=O)C=O | 90 |
| C/C=C\C(=[SH+])/C([O-])=C/O | 147 |

| isomer | energy |
|---|---|
| CC(C)[C@H]1S[C@](S)(Cl)[C@@H]1S | 0 |
| CC(C)[C@@H](S)[C@@H](S)C(=S)Cl | 9 |
| CC(C)C(S)/C(S)=C(\S)Cl | 12 |

| isomer | energy |
|---|---|
| C=C/C(F)=C1\OP(C)CC1C | 0 |
| C=C(C)C(=O)/C(F)=C\CPC | 86 |
| C=C/C(F)=C(\OPC)C(=C)C | 101 |
| C=C1CC1(OPC)/C(F)=C/C | 196 |

| isomer | energy |
|---|---|
| CCN(C)C(=O)C(N)C(C)=O | 0 |
| CC(=O)CCN(C)C(=O)CN | 2 |
| C/C(O)=C/CN(C)C(=O)CN | 47 |
| C=C(O)CCN(C)C(=O)CN | 50 |
| CC(=O)CCN(C)C1(O)CN1 | 161 |

| isomer | energy |
|---|---|
| C/N=C/C(O)OC=N | 0 |
| CN1C=C(O)OCN1 | 102 |
| CN(C=C=O)NCO | 171 |

| isomer | energy |
|---|---|
| CCN(SC)C(=O)NC | 0 |
| CCN(SC)C(=N)OC | 92 |
| CCN/C(=N/SC)OC | 114 |